Isomers, calculated energies in kcal/mol (gas phase, electronic energies; best shapes found; ±0.6 kcal/mol)

O=C1CC/C1=N/N=C=S < OC1=CC/C1=N/N=C=S < S=C1N=NC2=C(CC2)O1
0.0, 6.2, 22.6

CCC1=NCN=C1F < CCC1=NC=NC1F < CCC1=NN2CC12F < CCC1=C(F)N2CN12
0.0, 8.8, 69.7, 81.9